Easiest reactions found, calculated (gas phase, electronic energies; reactants and products apart; machine-learned potential)

Reactions of N#CF.P
1. N=C(F)P; activation energy 1.73 ± 0.01 eV, energy change -1.43 ± 0.01 eV  (addition)
2. F/C=N\P; activation energy 2.32 ± 0.09 eV, energy change -1.49 ± 0.01 eV  (addition)
3. F/C=N/P; activation energy 2.48 ± 0.02 eV, energy change -1.38 ± 0.01 eV  (addition)


Reactions of C=CN(C)C.N#CCO
1. CC(OCC#N)N(C)C; activation energy 1.08 ± 0.03 eV, energy change -0.83 ± 0.03 eV  (addition)
2. CC(N=C=CO)N(C)C; activation energy 1.50 ± 0.03 eV, energy change +0.40 ± 0.03 eV  (addition)
3. C=C[N+](C)(C)C(=N)C[O-]; activation energy 2.19 ± 0.03 eV, energy change +1.77 ± 0.03 eV  (addition)
4. C=CN(C)C.N=C=CO; activation energy 2.24 ± 0.03 eV, energy change +1.26 ± 0.03 eV  (hydrogen shift, carried by another molecule)
5. CN(C)CCN=C=CO; activation energy 2.29 ± 0.03 eV, energy change +0.65 ± 0.03 eV  (addition)
6. CN(C)CCOCC#N; activation energy 2.62 ± 0.03 eV, energy change -0.45 ± 0.03 eV  (addition)
7. CN(C)/C=C\C(=N)CO; activation energy 2.84 ± 0.09 eV, energy change -0.57 ± 0.03 eV  (addition)
8. C/N=C/C/C(CO)=N\C; activation energy 3.18 ± 0.03 eV, energy change -0.67 ± 0.03 eV
9. C/N=C\C/C(CO)=N\C; activation energy 3.50 ± 0.09 eV, energy change -0.46 ± 0.03 eV